Computed reactions and their energies (gas phase, electronic energies; reactants and products apart; closed-shell steps only; ±0.7 kcal/mol)

{
  "reactant": "CCOCON.OC1NO1",
  "reactions_kcal_mol": [
    {
      "product": "CCOCON.O=CNO",
      "reaction_energy": -19.4
    }
  ]
}

---

{
  "reactant": "C[SiH2][C@@H](O)[C@H](N)[C@@H](C)C(C)C",
  "reactions_kcal_mol": [
    {
      "product": "CCC(C)C.C[SiH2]C(O)C=N",
      "reaction_energy": 11.9
    },
    {
      "product": "C/C=C(\\N)C(O)[SiH2]C.CCC",
      "reaction_energy": 13.4
    }
  ]
}

---

{
  "reactant": "C=CC(=C)SNC(=C)CC",
  "reactions_kcal_mol": [
    {
      "product": "C=CC(=S)CCC(=N)CC",
      "reaction_energy": -16.8,
      "type": "[3,3] sigmatropic shift"
    },
    {
      "product": "C=C(CC)NSC1=CCC1",
      "reaction_energy": 8.8,
      "type": "ring closure (ring of 4)"
    },
    {
      "product": "C=C1SN[C@@]2(CC)CC[C@@H]12",
      "reaction_energy": -12.0
    },
    {
      "product": "CCC12CCC=C(C1)SN2",
      "reaction_energy": 0.8
    },
    {
      "product": "C=CC(=C)S/N=C(/C)CC",
      "reaction_energy": -7.0,
      "type": "[1,3] hydrogen shift"
    },
    {
      "product": "C=C1CCN(C(=C)CC)S1",
      "reaction_energy": -6.8
    },
    {
      "product": "C=C(CC)N1CC=C(C)S1",
      "reaction_energy": -9.6
    }
  ]
}